Computed reactions, easiest found (electronic energies, gas phase; reactants and products apart; closed-shell steps only)

# C=C(OCO)OC(=O)O

| product | reaction energy (kJ/mol) | barrier (kJ/mol) |
|---|---|---|
| CC(=O)OCO.O=C=O | -157 ± 2 | 78 ± 2 |
| C=O.CC(=O)OC(=O)O | -36 ± 2 | 124 ± 2 |
| O=C(O)CC(=O)OCO | -121 ± 2 | 180 ± 2 |
| C=C(O)OC(=O)O.C=O | 52 ± 2 | 209 ± 2 |
| C=C=O.O=C(O)OCO | 12 ± 2 | 215 ± 2 |
| C#COCO.O=C(O)O | 157 ± 2 | 228 ± 2 |

# CCOC1CCOC=N1

| product | reaction energy (kJ/mol) | barrier (kJ/mol) |
|---|---|---|
| C=C.CCO/C=N/C=O | 89 ± 3 | 222 ± 3 |
| C1=NCOCC1.CC=O | 73 ± 3 | 231 ± 3 |
| C=C.CCO/C=N\C=O | 108 ± 3 | 244 ± 3 |
| C=CC(NC=O)OCC | -1 ± 3 | 324 ± 3 |
| C=NC(CC=O)OCC | 66 ± 3 | 369 ± 3 |
| C[C@@H]1C=N[C@H](CCO)O1 | -12 ± 3 | 403 ± 3 |

# CSSC(O)(N=O)/N=[NH+]\[O-].FC1=CCCO1

| product | reaction energy (kJ/mol) | barrier (kJ/mol) |
|---|---|---|
| CSS[C@@](N=O)(/N=[NH+]\[O-])O[C@@H]1CCO[C@H]1F | -72 ± 5 | 253 ± 5 |

# C/C=C/C(=N)S.C=NCN(C)C

| product | reaction energy (kJ/mol) | barrier (kJ/mol) |
|---|---|---|
| CCC(C/N=C\N(C)C)C(=N)S | -121 ± 4 | 126 ± 4 |

# CCC1(F)C=NCC=N1

| product | reaction energy (kJ/mol) | barrier (kJ/mol) |
|---|---|---|
| CCc1cnccn1.F | -56 ± 3 | 185 ± 3 |
| CC[C@@]1(F)[C@H]2N=CCN21 | 73 ± 3 | 223 ± 3 |
| C#N.C=C/N=C(/F)CC | 89 ± 3 | 229 ± 3 |
| C/C=C1/C=NCC=N1.F | 39 ± 3 | 250 ± 3 |
| C#N.C=N/C=C(/F)CC | 121 ± 3 | 259 ± 3 |

# C[C@@H]1S[C@@H](Cl)N2O[C@H]12

| product | reaction energy (kJ/mol) | barrier (kJ/mol) |
|---|---|---|
| C[C@@H]1S[C@@H](Cl)NC1=O | -281 ± 2 | 169 ± 9 |
| C[C@@H]1SC(Cl)=N[C@@H]1O | -211 ± 2 | 193 ± 9 |
| C[C@H]1C=[N+]([O-])[C@H](Cl)S1 | -16 ± 2 | 196 ± 2 |
| C[C@@H]1SC=NO[C@H]1Cl | -54 ± 2 | 264 ± 3 |

# CCC1N=NCN1

| product | reaction energy (kJ/mol) | barrier (kJ/mol) |
|---|---|---|
| N#N.[CH2-]/[NH+]=C/CC | 4 ± 2 | 69 ± 2 |
| N#N.[CH2-]/[NH+]=C\CC | -13 ± 2 | 73 ± 2 |
| CCc1nnc[nH]1.[H][H] | 2 ± 2 | 245 ± 2 |
| C1=NNCN1.C=C | 114 ± 2 | 261 ± 2 |

# CC(C=N)CS.N=C=NCC=N

| product | reaction energy (kJ/mol) | barrier (kJ/mol) |
|---|---|---|
| CC(C=N)CS/C(N)=N\CC=N | -92 ± 4 | 133 ± 4 |
| CC(CS)CNC(=N)/N=C/C=N | -103 ± 4 | 155 ± 4 |

# C=C/N=C1\CSCC(=O)O1

| product | reaction energy (kJ/mol) | barrier (kJ/mol) |
|---|---|---|
| C/C=N\C1=CSCC(=O)O1 | -8 ± 3 | 154 ± 3 |
| C=CN1C(=O)CSCC1=O | -81 ± 3 | 167 ± 3 |
| C=CNC(=O)CSC=C=O | 18 ± 3 | 236 ± 3 |
| C=C1/N=C/CSCC(=O)O1 | 22 ± 3 | 274 ± 9 |
| C=C/N=C(\C=S)OC(=C)O | 140 ± 3 | 296 ± 3 |

# C=C(O)SB(C)/C(F)=C/C

| product | reaction energy (kJ/mol) | barrier (kJ/mol) |
|---|---|---|
| CCC1(F)CC(=O)SB1C | -138 ± 3 | 170 ± 3 |
| C=C1OC(F)(CC)B(C)S1 | -71 ± 3 | 201 ± 3 |
| C/C=C(\F)B(C)S.C=C=O | 49 ± 3 | 229 ± 3 |
| C#CSB(C)/C(F)=C/C.O | 127 ± 3 | 337 ± 3 |

# N=C1C(=N)C1Br

| product | reaction energy (kJ/mol) | barrier (kJ/mol) |
|---|---|---|
| [NH+]#C/C([NH-])=C\Br | 65 ± 2 | 107 ± 2 |
| N=C=CC(=N)Br | -151 ± 2 | 114 ± 2 |
| N#CC(=N)CBr | -212 ± 2 | 249 ± 2 |

# C[C@@H](O)S[C@@H]1CS1

| product | reaction energy (kJ/mol) | barrier (kJ/mol) |
|---|---|---|
| CC=O.SC1CS1 | 68 ± 2 | 192 ± 2 |
| CC(O)SCC=S | 12 ± 2 | 226 ± 2 |
| C[C@H]1OC[C@H](S)S1 | -31 ± 2 | 246 ± 2 |
| C=CO.SC1CS1 | 107 ± 2 | 279 ± 2 |
| C=CSC1CS1.O | 70 ± 2 | 318 ± 2 |